Isomers, calculated energies in kcal/mol (gas phase, no zero-point energy; best shapes found; from a machine-learned potential, ±0.6 kcal/mol)

CCN1PCC(=O)S1  0
CPN1CCC(=O)S1  1
OC12CCN(PC1)S2  9